Partners for FC(F)c1ccco1: lowest computed barriers found (gas phase, no zero-point energy; relative to the pair in contact; products in contact; from a machine-learned potential, ±0.7 kcal/mol)

| partner | products | barrier (kcal/mol) | reaction energy (kcal/mol) |
|---|---|---|---|
| methoxide | CO.FC(F)c1cc[c-]o1 | 1 | -1 |
| hydroxide | FC(F)c1[c-]cco1.O | 5 | 1 |
| methoxymethyl cation | COCF.F/C=C1/C=CC=[O+]1 | 13 | 1 |
| ammonium | F.F/C=C1\C=CC=[O+]1.N | 21 | 20 |
| acetylium | C=C=O.FC(F)C1C=CC=[O+]1 | 24 | 21 |
| chloride | [O-]/C(=C\C=C\Cl)C(F)F | 45 | 19 |